Computed activation energies (electronic energies, gas phase; closed-shell steps only)

NCPCO[C:1]1([Cl:2])C[CH2:3]1 → NCPCO[C:1]1=[CH:3]C1.[ClH:2] (loss of hydrogen chloride): broken C1–Cl2, C3–H4; formed Cl2–H4; activation energy 57.8 ± 0.6 kcal/mol

NC[PH:1][CH2:2][O:3]C1(Cl)CC1 → ClC1([OH:3])CC1.NC[P:1]=[CH2:2] (fragmentation): broken P1–H4, C2–O3; formed O3–H4; activation energy 58.8 ± 0.6 kcal/mol

ClC1(OC[PH:3][CH2:2][NH2:1])CC1 → ClC1(OC[PH:3]([NH2:1])=[CH2:2])CC1 ([1,2] shift of a group): broken N1–C2; formed N1–P3; activation energy 76.3 ± 0.7 kcal/mol

---

O[C@@H]([N:2]=[O:1])[C@H:3](Br)C(C[SiH3])=[S:4] → OC1[N:2]([OH:1])[S:4]C(C[SiH3])=[C:3]1Br (rearrangement): broken C3–H5; formed O1–H5, N2–S4; activation energy 29.8 ± 0.7 kcal/mol

O[C@@H]([N:2]=[O:1])[C@H:3](Br)C(C[SiH3])=[S:4] → OC1[NH:2][O:1][S:4]C(C[SiH3])=[C:3]1Br (rearrangement): broken C3–H5; formed O1–S4, N2–H5; activation energy 35.9 ± 0.7 kcal/mol

O=[N:1][C@@H]([C@H](Br)C(=S)C[SiH3])[OH:2] → O=[NH+:1][C@@H]([C@H](Br)C(=S)C[SiH3])[O-:2] ([1,3] hydrogen shift): broken O2–H3; formed N1–H3; activation energy 39.9 ± 0.7 kcal/mol

O=N[C@@H]([C@H](Br)[C:2](C[SiH3])=[S:3])[OH:1] → O=N[C@H]1[C@H](Br)[C@@:2](C[SiH3])([SH:3])[O:1]1 (rearrangement): broken O1–H4; formed O1–C2, S3–H4; activation energy 48.6 ± 0.7 kcal/mol

O=N[C@H](O)[C@H](Br)C(=[S:1])[CH2:2][SiH3] → O=N[C@H](O)[C@H](Br)/C([SH:1])=[CH:2]/[SiH3] ([1,3] hydrogen shift): broken C2–H3; formed S1–H3; activation energy 57.0 ± 0.7 kcal/mol

---

CS[C:2]#C/C(C#CBr)=N\[CH3:1] → CS[CH:2]=C=C(C#CBr)N=[CH2:1] ([1,5] hydrogen shift): broken C1–H3; formed C2–H3; activation energy 42.5 ± 0.7 kcal/mol

---

CC(C)C(=[CH2:1])[NH:2]C → CC(C)/C([CH3:1])=[N:2]\C ([1,3] hydrogen shift): broken N2–H3; formed C1–H3; activation energy 62.3 ± 0.5 kcal/mol

C=C([NH:1]C)[CH:2](C)C → C=C([NH2+:1]C)[C-:2](C)C ([1,3] hydrogen shift): broken C2–H3; formed N1–H3; activation energy 75.9 ± 0.5 kcal/mol

C=[C:1](C(C)C)[NH:2][CH3:3] → C=[CH:1]C(C)C.[NH:2]=[CH2:3] (fragmentation): broken C1–N2, C3–H4; formed C1–H4; activation energy 88.2 ± 2.1 kcal/mol

---

C[SiH2:1][C@H:2]1[CH2:3][C@@H:4]1C → C[SiH2:1][CH:4](C)[CH:2]=[CH2:3] (rearrangement): broken Si1–C2, C3–C4; formed Si1–C4; activation energy 57.9 ± 2.0 kcal/mol

C[SiH2][C@H:1]1[CH2:2][C@@H:3]1C → C[SiH2][CH2:1]/[CH:2]=[CH:3]/C (rearrangement): broken C1–C3, C2–H4; formed C1–H4; activation energy 67.3 ± 2.1 kcal/mol

C[SiH2][C@@H:1]1[CH2:2][C@H:3]1C → C[SiH2]/[CH:1]=[CH:2]/[CH2:3]C (rearrangement): broken C1–C3, C2–H4; formed C3–H4; activation energy 67.7 ± 2.1 kcal/mol

---

C#CC(=O)C(=[O:1])[NH:2]C → C#CC(=O)/C([OH:1])=[N:2]\C ([1,3] hydrogen shift): broken N2–H3; formed O1–H3; activation energy 51.6 ± 0.6 kcal/mol

C#C[C:1](C(=[O:3])[NH:4]C)=[O:2] → C#C[C:1]1([OH:2])/C(=[N:4]/C)[O:3]1 (rearrangement): broken N4–H5; formed C1–O3, O2–H5; activation energy 52.9 ± 0.6 kcal/mol

C#C[C:1](C(=O)[NH:3]C)=[O:2] → C#C[C:1]1([OH:2])C(=O)[N:3]1C (rearrangement): broken N3–H4; formed C1–N3, O2–H4; activation energy 54.2 ± 0.6 kcal/mol

C[NH:3]C(=O)C(=O)[C:2]#[CH:1] → C[N:3]1C(=O)C(=O)[C:2]1=[CH2:1] (rearrangement): broken N3–H4; formed C1–H4, C2–N3; activation energy 83.3 ± 0.6 kcal/mol

C[NH:3]C(=O)C(=O)[C:2]#[CH:1] → C[N:3]1C(=O)C(=O)[CH:2]=[CH:1]1 (rearrangement): broken N3–H4; formed C1–N3, C2–H4; activation energy 94.4 ± 0.6 kcal/mol